Easiest computed reactions found for CC(=O)NCBr, by partner (electronic energies, gas phase; relative to separate molecules; products apart, ions in contact; from a machine-learned potential, ±0.6 kcal/mol)

| partner | products | barrier (kcal/mol) | reaction energy (kcal/mol) |
|---|---|---|---|
| phosphine | Br.CC(=O)NCP | 41 | -2 |
| hydrazine | CC(=O)NC[NH2+]N.[Br-] | 25 | -14 |
| silane | CC(NCBr)O[SiH3] | 38 | -26 |
| 2-methoxybutadiene | C=CC(C)(OC)OC(=C)NCBr | 40 | 13 |
| methanol | COC(C)(O)NCBr | 39 | -2 |
| hydroxylamine | CC(=O)NC[NH2+]O.[Br-] | 26 | -16 |
| cyclopentadiene | CC(O)(NCBr)C1C=CC=C1 | 34 | 0 |
| 1,3-butadiene | C=CC(Br)CCNC(C)=O | 40 | -22 |
| hydroxyborane | CC(NCBr)OBO | 14 | -39 |
| phosphaethene | C=C(NCBr)OPC | 28 | -11 |